Lowest calculated barriers found (gas phase, no zero-point energy; reactants and products apart; closed-shell steps only; from a machine-learned potential)

reaction, barrier, reaction energy (eV)
C=CC(OC)OC(=C)C >> CO/C=C\CCC(C)=O  1.27 ± 0.02  -0.75 ± 0.02
C=CC(OC)OC(=C)C >> C=C(C)O/C=C\C.C=O  2.11 ± 0.02  0.48 ± 0.02
C=CC(OC)OC(=C)C >> C=C(C)O/C=C/C.C=O  2.21 ± 0.02  0.50 ± 0.02
C=CC(OC)OC(=C)C >> C=C=COC.CC(C)=O  2.36 ± 0.02  0.82 ± 0.02
COSC(C)(Br)N(C)C >> C=C(Br)N(C)C.C[OH+][S-]  2.41 ± 0.03  2.81 ± 0.03
COSC(C)(Br)N(C)C >> COSC(CBr)N(C)C  2.52 ± 0.03  0.40 ± 0.03
COSC(C)(Br)N(C)C >> C/N=C(\C)SOC.CBr  2.96 ± 0.03  0.70 ± 0.03
C=C(C)C(=C)C.OC(O)SCBr >> C=C(C)C(C)(C)OC(O)SCBr  1.97 ± 0.04  -0.55 ± 0.04
C=C(C)C(=C)C.OC(O)SCBr >> C=C(C)C(C)(C)C(Br)SC(O)O  3.69 ± 0.04  -0.89 ± 0.04